Computed reactions and their energies (gas phase, no zero-point energy; reactants and products apart; closed-shell steps only; from a machine-learned potential)

reaction, reaction energy (eV)
Cc1nc(=O)os1.N=CSC1=CN1>>C[C@]1([C@]2(SC=N)C=N2)NC(=O)OS1  -2.05 ± 0.04
Cc1nc(=O)os1.N=CSC1=CN1>>CC1=NC(O)(N2C=C2SC=N)OS1  -0.15 ± 0.04
C#C/C=C/OC.OCC(F)(S)S>>C=C(/C=C/OC)SC(F)(S)CO  -1.49 ± 0.04
CC(Cl)CC=C=O>>C=CCC=C=O.Cl  0.96 ± 0.02
CC(Cl)CC=C=O>>C/C=C/C=C=O.Cl  0.71 ± 0.02
CC(Cl)CC=C=O>>C/C=C\C=C=O.Cl  0.72 ± 0.02
CC(Cl)CC=C=O>>C[C@]1(Cl)C[C@H]1C=O  0.31 ± 0.02
CC(Cl)CC=C=O>>O=C1CCC(Cl)C1  -0.89 ± 0.02
CC(Cl)CC=C=O>>C=CC=O.C=CCl  1.20 ± 0.02
CC(Cl)CC=C=O>>O=C=CCCCCl  0.12 ± 0.02
CC(Cl)CC=C=O>>OC1=CCC(Cl)C1  -0.33 ± 0.02
CC(C)(C)C.NC(=O)Br>>CCC(C)(C)NC(=O)Br.[H][H]  0.67 ± 0.03
C/N=C\CCN>>C=CNC.C=N  0.95 ± 0.02
C/N=C\CCN>>C=C/C=N\C.N  0.51 ± 0.02
C/N=C\CCN>>C=CN=C.CN  0.98 ± 0.02
C/N=C\CCN>>C=CN.C=NC  0.86 ± 0.02
C=C(C)/C(CSC)=N/C>>C=C(C)C(=C)NC.C=S  1.18 ± 0.03
C=C(C)/C(CSC)=N/C>>[CH2-][S+]1C/C(=N\C)C1(C)C  1.84 ± 0.03
C=C(C)/C(CSC)=N/C>>C=NC(=C)C(=C)C.CS  0.97 ± 0.03
C=NC1CCCN1C>>C=NCCC/C=N/C  0.35 ± 0.02
C=NC1CCCN1C>>C/N=C\CC/C=N/C  0.36 ± 0.02
C=NC1CCCN1C>>C/N=C/CC/C=N/C  0.18 ± 0.02
C=NC1CCCN1C>>C=NC1[CH-]CC[NH+]1C  2.92 ± 0.02
C/N=C(\CCC(=O)O)C(C)C>>C=N[C@]1(C(C)C)CC[C@@H](O)O1  0.57 ± 0.03
C/C(S)=C1\CN1.OC1=COO1>>C[C@](S)([C@H]1CN1)[C@H]1OOC1=O  -3.00 ± 0.03
CCB1[C@H](C)[C@@H](F)[C@@H]1N>>C=C[C@@H](F)[C@H](N)BCC  0.36 ± 0.03
CCB1[C@H](C)[C@@H](F)[C@@H]1N>>CC/B=C(\N)C(F)CC  0.92 ± 0.03
CCB1[C@H](C)[C@@H](F)[C@@H]1N>>C/C=C(\F)C(N)BCC  0.15 ± 0.03
CCB1[C@H](C)[C@@H](F)[C@@H]1N>>CC[BH-](C=[NH2+])/C(C)=C/F  0.46 ± 0.03
CCB1[C@H](C)[C@@H](F)[C@@H]1N>>CC[B-]12C(=[NH2+])C1C2C.F  0.09 ± 0.03
C#CN(C)CN.CCC(C)N=S>>CC/C(C)=N/S/C=C/N(C)CN  -2.79 ± 0.09
OCC1(OCS)COBO1>>C=O.OCC1=[O+][BH-](S)OC1  2.02 ± 0.03
OCC1(OCS)COBO1>>C=S.OCC1(O)COBO1  0.72 ± 0.03